Calculated reaction energies (gas phase, no zero-point energy; products apart; closed-shell steps only; ±0.018 eV)

reaction, reaction energy (eV)
CC/C(C)=N/C -> C/C=C(\C)NC | 0.16
CC/C(C)=N/C -> C=C(C)N(C)C | 0.42
CC/C(C)=N/C -> C.CC=C=NC | 1.26